Addition, calculated (gas phase, no zero-point energy; relative to separate molecules; closed-shell steps only)

(reaction energy, barrier; kcal/mol)
COC(C)=O.O=[N+]([O-])O | COC(C)(O)O[N+](=O)[O-] | +4.3 ± 0.6 | 9.4 ± 0.6
C1CC2NC2=N1.N#C/N=C\CCl | N=C=N[C@H](CCl)N1C2=NCC[C@@H]21 | -22.0 ± 0.8 | 22.9 ± 0.8
C=P.COC(=O)CC(=O)OC | COC(=O)/C=C(/OC)OPC | -13.7 ± 0.8 | 26.0 ± 0.8
C=CO.CC(=O)OCC1CO1 | C[C@](O)(CC=O)OC[C@@H]1CO1 | -8.6 ± 0.4 | 27.4 ± 0.4
CNC.COCOC(C)=O | COCOC(C)(O)N(C)C | +0.3 ± 0.7 | 35.7 ± 0.7
C1=CCC=C1.COC(=O)CC=O | COC(O)(CC=O)C1C=CC=C1 | -1.9 ± 0.5 | 37.2 ± 0.5
CC(=O)OCS(C)=O.CCO | CCOC(C)(O)OCS(C)=O | -4.3 ± 0.8 | 39.8 ± 0.8
CC(=O)OC[SiH3].NO | CC(O)(NO)OC[SiH3] | +1.3 ± 0.6 | 42.0 ± 0.6
CC(=O)OCCC#N.O=CO | CC(=O)OCC=C=NC(O)O | +23.4 ± 0.8 | 42.0 ± 0.8
C=CC(=C)C.CC(=O)OCBr | C=CC(=C)CC(C)(O)OCBr | -0.6 ± 0.8 | 42.2 ± 0.8
C1=CCC=C1.CC(=O)OCc1ccc(Cl)cc1 | O=C(CC1C=CCC1)OCc1ccc(Cl)cc1 | -17.9 ± 1.2 | 53.0 ± 1.2
C=CC=C.CC(=O)OCS | C=CCCOC(=C)OCS | +18.0 ± 0.7 | 56.9 ± 0.7
C=CC=C.CCOC(C)=O | C=C=CCC(C)(O)OCC | +15.1 ± 0.4 | 56.9 ± 0.4
CC(=O)OCC(F)F.c1ccoc1 | CC(=O)OCC(F)(F)C1C=CCO1 | -5.9 ± 0.9 | 67.5 ± 0.9
C=CC=C.CC(=O)OCC(C)C | C=CCCC(OC(C)=O)C(C)C | -22.1 ± 0.5 | 92.0 ± 0.6